[1,4] shift of a group, calculated barrier (gas phase, electronic energies; closed-shell steps only; machine-learned potential)

(barrier; kcal/mol)
C/C(=N\S)SSPCl | CC(=S=S)N(S)PCl | 26.6 ± 0.6
[O-]/C(O)=N/Cc1ccc(F)cc1 | O=C=NCC1(O)C=C[C-](F)C=C1 | 40.0 ± 0.9
C=C(F)C1(BC)CCN1 | C=[NH+]C1(C(=C)F)C[BH-]1C | 53.9 ± 2.1
C=N/C(C)=C(/CC)SC | C=[N+](C)/C(C)=C(\[S-])CC | 62.2 ± 0.7